Computed activation energies (gas phase, no zero-point energy; relative to separate molecules; closed-shell steps only; from a machine-learned potential)

{"reactant": "C=C(C#N)NC.O=C1CC2ON12", "reactions_kj_mol": [{"product": "CN[C@]1(C#N)CN2C(=O)C[C@@H]2O1", "barrier": 116, "error": 9}]}
{"reactant": "O=C1CCC1(O)N1N[SiH2]1", "reactions_kj_mol": [{"product": "C=C1CC(O)=NN[SiH2]O1", "barrier": 154, "error": 3}, {"product": "N1N[SiH2]1.O=C1CCC1=O", "barrier": 177, "error": 3}, {"product": "O[C@]12CC[C@H]1O[Si@@H]1NN12", "barrier": 225, "error": 3}, {"product": "CCC1(O)C(=O)N2[SiH2]N21", "barrier": 319, "error": 3}]}
{"reactant": "C[C@H]1C=N[C@@H]1Cl.S=C(Br)C1CO1", "reactions_kj_mol": [{"product": "C[C@H]1CN(S/C(Br)=C2\\CO2)[C@@H]1Cl", "barrier": 130, "error": 4, "type": "addition"}]}
{"reactant": "CC[C@H](C)[C@@H](N)CCO", "reactions_kj_mol": [{"product": "C=O.CC[C@H](C)[C@H](C)N", "barrier": 406, "error": 3, "type": "loss of formaldehyde"}, {"product": "CCC(C)C=N.CCO", "barrier": 443, "error": 3, "type": "loss of ethanol"}, {"product": "C=CC(N)CCO.CC", "barrier": 497, "error": 3, "type": "loss of ethane"}]}